Computed reactions, easiest found (gas phase, no zero-point energy; closed-shell steps only)

{"reactant": "C[Si]1(F)CC1", "reactions_kj_mol": [{"product": "C=C[SiH](C)F", "barrier": 271, "reaction_energy": -47, "error": 8}]}